Easiest reactions found, calculated (electronic energies, gas phase; relative to separate molecules; closed-shell steps only; ±0.9 kcal/mol)

reactant: CCO.CSC(=O)Cc1ccco1
product: CCOC(O)(Cc1ccco1)SC
reaction energy: -1 kcal/mol
barrier: 42 kcal/mol

reactant: CCO.CSC(=O)Cc1ccco1
product: CSC(O)(CCO)Cc1ccco1
reaction energy: -4 kcal/mol
barrier: 84 kcal/mol

* * *

reactant: CSC(=O)CCCO.c1cc[nH]c1
product: CSC(O)(CCCO)n1cccc1
reaction energy: 1 kcal/mol
barrier: 55 kcal/mol

reactant: CSC(=O)CCCO.c1cc[nH]c1
product: O=C(CCCO)SCC1C=CCN1
reaction energy: 4 kcal/mol
barrier: 61 kcal/mol